Calculated reaction energies (gas phase, no zero-point energy; relative to separate molecules; products apart, ions in contact; ±0.7 kcal/mol)

Reactions of BCOC1CN1.C#CC(O)BC

| product | reaction energy (kcal/mol) |
|---|---|
| C=C(BCO[C@H]1CN1)[C@H](O)BC | -49.2 |

* * *

Reactions of C[Si@H]1[C@@H]2ON(CO)C(=S)ON21

| product | reaction energy (kcal/mol) |
|---|---|
| C[SiH]1N=CON1CO.O=C=S | -102.4 |
| C/[SiH]=N/C1OC(=S)N(CO)O1 | -49.8 |
| C=O.C[Si@H]1[C@@H]2ON=C(S)ON21 | 25.9 |

* * *

Reactions of CC(C)=C(C)SC(C)(C)C

| product | reaction energy (kcal/mol) |
|---|---|
| C=C(C)C.CC(=S)C(C)C | 19.6 |
| C=C=C(C)C.CC(C)(C)S | 34.2 |

* * *

Reactions of C=CC(Br)=C=CN

| product | reaction energy (kcal/mol) |
|---|---|
| C=CC#CC=[NH2+].[Br-] | 9.6 |
| C/C=C(/Br)C#CN | 1.6 |
| C=C/C(Br)=C/C=N | -16.7 |
| CC1C(Br)=C1C=N | 16.7 |